Computed reactant, transition state and product (electronic energies, gas phase; ±0.5 kcal/mol)

C=C(Br)C1SC1=O → C=C(Br)C=S.[C-]#[O+] (retro-[2+1] cycloaddition)

Reactant (Å):
C -0.91 0.66 -1.25
C -0.07 -0.25 -0.76
Br 1.24 -1.07 -1.86
C 0.01 -0.72 0.64
S -1.00 0.17 1.94
C 0.73 0.09 1.63
O 1.78 0.48 2.02
H -1.64 1.11 -0.59
H -0.88 0.95 -2.29
H 0.05 -1.79 0.77

Transition state (Å), 28.3 kcal/mol above it:
C -1.02 0.68 -1.22
C -0.16 -0.18 -0.69
Br 1.16 -1.03 -1.74
C -0.16 -0.60 0.76
S -1.18 0.14 1.90
C 1.40 -0.15 1.27
O 2.10 0.38 1.98
H -1.76 1.14 -0.57
H -1.00 0.92 -2.27
H -0.04 -1.68 0.83

Product (Å), at -0.2 kcal/mol:
C -0.95 0.84 -1.04
C -0.49 -0.34 -0.61
Br 0.73 -1.33 -1.67
C -0.84 -0.99 0.66
S -1.98 -0.46 1.69
C 2.27 0.22 1.36
O 3.15 0.94 1.36
H -1.65 1.38 -0.41
H -0.64 1.26 -1.98
H -0.27 -1.88 0.89

Changing bonds at start, saddle and product (Å; atoms numbered as listed): C4-C6 1.47, 1.70, 3.41; S5-C6 1.76, 2.67, 4.32


NC1N=NCCO1 → C1=NN=COC1.N (loss of ammonia)

Reactant (Å):
N -1.40 -0.06 1.12
C -0.35 0.88 0.80
N -0.67 1.45 -0.53
N -0.40 0.76 -1.53
C 0.23 -0.56 -1.29
C 1.34 -0.43 -0.27
O 0.90 0.26 0.90
H -1.29 -0.38 2.07
H -2.30 0.40 1.05
H -0.29 1.73 1.48
H -0.55 -1.23 -0.93
H 0.61 -0.91 -2.24
H 2.16 0.14 -0.71
H 1.71 -1.40 0.03

Transition state (Å), 39.5 kcal/mol above it:
N -1.29 -0.18 0.83
C -0.26 0.95 0.73
N -0.54 1.54 -0.56
N -0.38 0.71 -1.54
C 0.22 -0.48 -1.23
C 1.37 -0.37 -0.26
O 0.96 0.33 0.93
H -1.12 -0.77 1.63
H -2.24 0.18 0.82
H -0.43 1.67 1.52
H -0.91 -0.71 -0.16
H 0.39 -1.13 -2.09
H 2.18 0.22 -0.71
H 1.76 -1.34 0.03

Product (Å), at -0.1 kcal/mol:
N -2.35 -0.94 1.25
C 0.35 1.13 0.73
N -0.53 1.18 -0.20
N -0.39 0.22 -1.22
C 0.79 -0.23 -1.44
C 1.95 0.23 -0.63
O 1.49 0.43 0.72
H -3.27 -1.24 1.54
H -2.43 0.01 0.91
H 0.19 1.67 1.66
H -2.11 -1.50 0.44
H 0.90 -0.99 -2.21
H 2.35 1.18 -1.00
H 2.75 -0.50 -0.58

Changing bonds at start, saddle and product (Å; atoms numbered as listed): N1-C2 1.45, 1.53, 3.44; C5-H11 1.09, 1.57, 3.68; N1-H11 2.51, 1.19, 1.01